Loss of hydrogen bromide: 6 computed examples (electronic energies, gas phase; products apart; closed-shell steps only)

barrier, reaction energy in kJ/mol
CC([SiH3])(Br)PCO>>Br.C=C([SiH3])PCO  160 ± 2  81 ± 2
C[C@H](N=C=C=S)[C@H](O)Br>>Br.C/C(=C\O)N=C=C=S  190 ± 9  58 ± 9
C=C/C=C(\C)C(C)Br>>Br.C=C/C=C(\C)C=C  191 ± 2  80 ± 3
CCC(CCBr)C(C)C>>Br.C=CC(CC)C(C)C  245 ± 3  82 ± 3
C=C[C@](O)(OC)[C@H](CN)CBr>>Br.C=CC(O)(OC)C(=C)CN  259 ± 3  119 ± 3
CCC(CCBr)C(C)C>>Br.CCC1(C(C)C)CC1  338 ± 9  103 ± 3